Calculated reactions, lowest barriers found (electronic energies, gas phase; products apart; closed-shell steps only)

reaction, reaction energy, barrier (kcal/mol)
c1coc(C2=NNCC2)c1 >> C=[NH+][N-]C(=C)c1ccco1  38 ± 1  67 ± 1
c1coc(C2=NNCC2)c1 >> C=CC(N=N)c1ccco1  28 ± 1  84 ± 1
c1coc(C2=NNCC2)c1 >> C1=CO/C(=C2\CCN=N2)C1  17 ± 1  94 ± 1
c1coc(C2=NNCC2)c1 >> O=CC1C=C=C2CCNN21  70 ± 1  95 ± 1
c1coc(C2=NNCC2)c1 >> C=C=CC(=O)C1=NNCC1  27 ± 1  96 ± 1
CC(=O)OC1=NNCC1 >> CC(=O)N1NCCC1=O  -12 ± 1  33 ± 1
CC(=O)OC1=NNCC1 >> C=C=O.O=C1CCNN1  24 ± 1  43 ± 1
CC(=O)OC1=NNCC1 >> CC1(O)OC2=CCNN21  51 ± 1  78 ± 1
CC(=O)OC1=NNCC1 >> C1=CCNN=1.CC(=O)O  76 ± 1  91 ± 2
CC(C)C1=NNCC1 >> C=[NH+][N-]C(=C)C(C)C  38 ± 1  66 ± 1
CC(C)C1=NNCC1 >> CC(C)[C-]1CCN=[NH+]1  26 ± 1  67 ± 1
CC(C)C1=NNCC1 >> CC(C)=C1CCNN1  12 ± 1  80 ± 1
CC(C)C1=NNCC1 >> C=CC(N=N)C(C)C  24 ± 1  85 ± 1
CC(C)C1=NNCC1 >> CC(C)C1CCN=N1  3 ± 1  110 ± 2